Lowest calculated barriers found (gas phase, electronic energies; reactants and products apart)

{"reactant": "CC=C=CCO.O=C(S)C1CN1", "reactions_kcal_mol": [{"product": "C[C@H](/C=C\\CO)OC(=S)[C@@H]1CN1", "barrier": 28.1, "reaction_energy": -23.0, "error": 0.8, "type": "addition"}, {"product": "C=C/C(=C\\CO)[C@](O)(S)[C@H]1CN1", "barrier": 39.2, "reaction_energy": -13.4, "error": 0.8, "type": "addition"}, {"product": "C/C=C(\\CCO)SC(=O)C1CN1", "barrier": 44.8, "reaction_energy": -38.0, "error": 0.8, "type": "addition"}, {"product": "CC/C(=C\\CO)SC(=O)C1CN1", "barrier": 45.7, "reaction_energy": -34.8, "error": 0.9, "type": "addition"}, {"product": "CC#C[C@H](CO)O[C@H](S)[C@H]1CN1", "barrier": 46.3, "reaction_energy": 1.6, "error": 0.8, "type": "addition"}]}

{"reactant": "COC1=CC(P)NN1", "reactions_kcal_mol": [{"product": "COc1cc[nH]n1.P", "barrier": 39.5, "reaction_energy": -15.5, "error": 0.6}, {"product": "COC(=N)/C=C\\NP", "barrier": 50.4, "reaction_energy": -36.7, "error": 2.1}, {"product": "COC1=[NH+][N-]C(P)C1", "barrier": 55.9, "reaction_energy": 18.6, "error": 0.6, "type": "hydrogen shift"}, {"product": "C[OH+]C1=CC(P)N[N-]1", "barrier": 78.4, "reaction_energy": 72.3, "error": 0.6, "type": "[1,3] hydrogen shift"}]}